Easiest reactions found, calculated (gas phase, no zero-point energy; reactants and products apart; from a machine-learned potential, ±0.04 eV)

reaction, barrier, reaction energy (eV)
C#[N+][O-].COC(=O)/C=C/OC(F)(F)F>>COC(=O)[C@H]1C=NO[C@@H]1OC(F)(F)F  0.62  -2.01
C#[N+][O-].COC(=O)/C=C/OC(F)(F)F>>C#N.C[O+]([O-])C(=O)/C=C/OC(F)(F)F  2.99  +2.54
C#[N+][O-].COC(=O)/C=C/OC(F)(F)F>>CO/C(O)=C\C=O.[C-]#[N+]OC(F)(F)F  4.28  +1.53